Computed reactant, transition state and product (gas phase, electronic energies; machine-learned potential, ±0.5 kcal/mol)

FC1CCC=C1S → F.SC1=CCC=C1 (loss of hydrogen fluoride)

14
reactant, positions in Å
F 0.4 0.5 2.1
C -0.3 0.4 0.9
C 0.5 1.2 -0.2
C 0.3 0.4 -1.5
C -0.0 -1.0 -1.0
C -0.4 -1.0 0.3
S -1.0 -2.3 1.3
H -1.3 0.8 1.1
H 0.2 2.2 -0.3
H 1.5 1.2 0.1
H 1.2 0.4 -2.1
H -0.5 0.8 -2.1
H -0.1 -1.9 -1.6
H -0.6 -1.8 2.5

14
transition state, 56 kcal/mol above the reactant
F 1.2 0.4 1.8
C -0.5 0.5 0.7
C 0.2 1.3 -0.3
C 0.3 0.4 -1.5
C -0.1 -1.0 -1.0
C -0.6 -0.9 0.3
S -1.2 -2.2 1.3
H -1.0 0.9 1.6
H -0.0 2.3 -0.4
H 1.1 1.1 0.6
H 1.4 0.3 -1.8
H -0.3 0.7 -2.3
H 0.0 -1.9 -1.5
H -0.4 -1.9 2.3

14
product, +7 kcal/mol relative to the reactant
F 2.4 0.7 1.4
C -0.7 0.5 0.7
C -0.1 1.2 -0.3
C 0.2 0.3 -1.5
C -0.2 -1.0 -1.0
C -0.7 -0.9 0.3
S -1.4 -2.2 1.2
H -1.1 0.9 1.6
H 0.0 2.3 -0.3
H 1.5 0.8 1.0
H 1.3 0.4 -1.7
H -0.3 0.6 -2.4
H -0.0 -1.9 -1.5
H -0.9 -1.8 2.4

Changing bonds at start, saddle and product (Å; atoms numbered as listed): F1-C2 1.39, 2.04, 3.16; C3-H10 1.09, 1.26, 2.22; F1-H10 2.41, 1.37, 0.93


C[C@H]1PC(=O)[C@H]1CCl → C=CC(C)PC(=O)Cl

16
reactant, positions in Å
C -0.5 0.6 -1.7
C 0.5 -0.3 -0.9
P 2.1 0.5 -0.3
C 1.4 -0.3 1.2
O 1.7 -0.4 2.3
C 0.1 -0.7 0.5
C -1.2 -0.1 1.1
Cl -1.1 1.6 1.4
H -0.8 1.5 -1.2
H -1.4 -0.0 -2.0
H 0.0 0.8 -2.7
H 0.8 -1.2 -1.5
H 1.5 1.8 0.0
H -0.0 -1.8 0.6
H -2.0 -0.3 0.5
H -1.3 -0.6 2.1

16
transition state, 45 kcal/mol above the reactant
C -0.5 0.4 -1.7
C 0.4 -0.4 -0.9
P 1.9 0.5 -0.3
C 1.3 0.0 1.4
O 1.6 -0.2 2.4
C -0.1 -0.9 0.4
C -1.2 -0.4 1.0
Cl -0.4 1.8 1.7
H -0.9 1.3 -1.1
H -1.4 -0.1 -2.0
H -0.1 0.8 -2.6
H 0.8 -1.2 -1.6
H 1.4 1.8 -0.3
H 0.3 -1.9 0.7
H -1.9 0.2 0.5
H -1.4 -0.8 2.0

16
product, -3 kcal/mol relative to the reactant
C -0.9 0.6 -1.0
C 0.3 -0.3 -0.8
P 1.8 0.6 -0.1
C 1.1 1.5 1.3
O 0.2 1.2 2.0
C 0.0 -1.5 0.0
C -1.1 -1.7 0.7
Cl 2.1 3.0 1.6
H -1.3 1.0 -0.1
H -1.7 0.0 -1.5
H -0.7 1.4 -1.7
H 0.7 -0.6 -1.8
H 1.8 1.7 -1.0
H 0.8 -2.2 0.1
H -1.9 -1.0 0.7
H -1.2 -2.6 1.3

Bond lengths, start to saddle to product (Å; atoms in order): C4-C6 1.53, 1.93, 3.44; C7-Cl8 1.79, 2.49, 5.77; C4-Cl8 3.09, 2.50, 1.81


CC(C)(S)OC=N → CC(C)=S.NC=O

16
reactant, positions in Å
C -1.6 0.8 -0.6
C -0.4 0.1 -0.0
C 0.6 1.1 0.6
S -1.0 -1.1 1.2
O 0.2 -0.5 -1.2
C 1.3 -1.3 -1.1
N 2.0 -1.7 -0.2
H -2.1 1.4 0.2
H -2.3 0.1 -1.0
H -1.3 1.5 -1.3
H 1.5 0.6 1.0
H 0.1 1.6 1.5
H 0.9 1.8 -0.1
H 0.0 -1.2 2.0
H 1.5 -1.5 -2.2
H 1.6 -1.4 0.7

16
transition state, 34 kcal/mol above the reactant
C -1.6 0.8 -0.6
C -0.4 0.2 0.2
C 0.5 1.3 0.8
S -0.8 -1.1 1.2
O 0.5 -0.3 -1.2
C 1.1 -1.4 -1.1
N 1.7 -1.8 0.1
H -2.3 1.3 0.1
H -2.1 0.0 -1.1
H -1.2 1.5 -1.3
H 1.3 0.9 1.3
H -0.1 1.8 1.6
H 0.8 2.0 0.1
H 0.6 -1.9 0.7
H 1.0 -2.1 -1.9
H 1.9 -1.0 0.6

16
product, -12 kcal/mol relative to the reactant
C -1.9 0.9 -0.1
C -0.9 0.5 0.9
C 0.3 1.4 1.1
S -1.0 -0.9 1.8
O 0.9 -0.1 -1.7
C 1.5 -1.2 -1.6
N 1.6 -1.9 -0.5
H -2.2 1.9 0.1
H -2.8 0.2 -0.1
H -1.4 0.9 -1.1
H 0.9 1.1 1.9
H -0.1 2.4 1.3
H 0.8 1.4 0.2
H 2.1 -2.8 -0.5
H 2.1 -1.6 -2.4
H 1.0 -1.7 0.3

Bond lengths, start to saddle to product (Å; atoms in order): C2-O5 1.43, 1.75, 3.26; S4-H14 1.34, 1.73, 4.25; N7-H14 2.98, 1.22, 1.00